Computed reactions, easiest found (gas phase, no zero-point energy; closed-shell steps only; ±0.6 kcal/mol)

Reactions of O=C(F)C1CNOC1

| product | barrier (kcal/mol) | reaction energy (kcal/mol) | kind |
|---|---|---|---|
| C=C(CNO)C(=O)F | 72.2 | +7.4 |  |
| O/C(F)=C1/CNOC1 | 79.9 | +24.0 | [1,3] hydrogen shift |
| O/C(F)=C1\CNOC1 | 81.2 | +24.0 | [1,3] hydrogen shift |
| O[C@@]1(F)[C@@H]2CON1C2 | 82.2 | +30.3 |  |